Calculated reactions (gas phase, no zero-point energy; machine-learned potential, ±2 kcal/mol)

Reactant: O=C(N=S)C(=O)N1COC1O
Product: [O-]c1nso/c1=[N+]1\COC1O
Barrier: 3 kcal/mol

Reactant: O=C(N=S)C(=O)N1COC1O
Product: O=COC/N=C(/O)C(=O)N=S
Barrier: 25 kcal/mol

Reactant: O=C(N=S)C(=O)N1COC1O
Product: C=NC(=O)C(=O)N=S.O=CO
Barrier: 32 kcal/mol

Reactant: O=C(N=S)C(=O)N1COC1O
Product: O=CN(CO)C(=O)C(=O)N=S
Barrier: 43 kcal/mol

Reactant: O=C(N=S)C(=O)N1COC1O
Product: O=C1N2CO[C@@H]2O[C@]1(O)N=S
Barrier: 47 kcal/mol

Reactant: O=C(N=S)C(=O)N1COC1O
Product: C=O.O=C(N=S)C(=O)/N=C\O
Barrier: 52 kcal/mol